Isomers, calculated energies in kJ/mol (gas phase, electronic energies; best shapes found; ±3 kJ/mol)

isomer,energy
COC(=O)COC(=O)CSC,0
COCC(=O)OC(=O)CSC,61
COC(=O)CO/C(O)=C/SC,87
COC1=COC(O)(CSC)O1,150